Substituent effects on [R]CC(O)Cl, calculated (gas phase, no zero-point energy; products apart; closed-shell steps only; lowest routes found; machine-learned potential)

R = 4-aminophenyl: Nc1ccc(CC(O)Cl)cc1 → Cc1ccc(N)cc1.O=CCl

| R | barrier (kJ/mol) | reaction energy (kJ/mol) |
|---|---|---|
| H | 385 ± 1 | 43 ± 1 |
| mercapto | 389 ± 1 | 61 ± 1 |
| methoxycarbonyl | 398 ± 2 | 56 ± 2 |
| 4-aminophenyl | 377 ± 3 | 58 ± 3 |
| amino | 409 ± 1 | 74 ± 2 |